[R]CCCCl (loss of hydrogen chloride): calculated barriers against R (electronic energies, gas phase; products apart; closed-shell steps only; lowest routes found; from a machine-learned potential, ±0.4 kcal/mol)

R = ethyl: CCCCCCl → CCC1CC1.Cl

R,barrier / kcal/mol,reaction energy / kcal/mol
trifluoromethyl,82.1,25.0
dihydroxyboryl,66.5,21.4
ethynyl,79.4,25.0
tert-butyl,70.9,24.8
ethyl,72.8,24.6
mercapto,78.2,25.6
chloro,83.2,27.5
silyl,71.9,23.9
H,76.5,26.5